Computed barriers and reaction energies (gas phase, electronic energies; products apart; closed-shell steps only; ±0.6 kcal/mol)

C[C@@:1]1([NH2:2])[C@H](NO)[SiH2][NH:3]1>>C[C:1](C(NO)[SiH2][NH2:3])=[NH:2]
broken C1–N3, N2–H4; formed N3–H4
energy change -10 kcal/mol, barrier 57 kcal/mol

C[C@@]1(N)N[SiH2][C@@H:1]1[NH:2][OH:3]>>CC1(N)N[SiH2][C:1]1=[NH:2].[OH2:3]
broken C1–H4, N2–O3; formed O3–H4
energy change -22 kcal/mol, barrier 61 kcal/mol